Calculated reactions (gas phase, electronic energies; relative to the pair in contact; products in contact; closed-shell steps only)

reactant: COc1ccc(CC(=O)[S:1][CH3:2])cc1.[Cl-:3]
product: COc1ccc(CC(=O)[S-:1])cc1.[CH3:2][Cl:3]
bonds: broken S1–C2; formed C2–Cl3
barrier: 62.4 ± 1.0 kcal/mol
reaction energy: 10.3 ± 1.0 kcal/mol

* * *

reactant: C=C[O-:2].CS[C:1](=O)Cc1ccc(C#N)cc1
product: C=C[O:2][C:1]([O-])(Cc1ccc(C#N)cc1)SC
bonds: formed C1–O2
barrier: 5.3 ± 1.1 kcal/mol
reaction energy: -3.5 ± 1.1 kcal/mol

reactant: C=C[O-:3].CSC(=O)[CH2:1][c:2]1ccc(C#N)cc1
product: C=C[O:3][c:2]1ccc(C#N)cc1.CSC([O-])=[CH2:1]
bonds: broken C1–C2; formed C2–O3
barrier: 33.9 ± 1.1 kcal/mol
reaction energy: 20.5 ± 1.1 kcal/mol

* * *

reactant: C[CH2:1][C:2](=O)[S:3]C.[Br-:4]
product: C[CH2:1][Br:4].C[S-:3].[O+]#[C-:2]
bonds: broken C1–C2, C2–S3; formed C1–Br4
barrier: 63.2 ± 0.5 kcal/mol
reaction energy: 44.7 ± 0.5 kcal/mol

reactant: CCC(=O)[S:1][CH3:2].[Br-:3]
product: CCC(=O)[S-:1].[CH3:2][Br:3]
bonds: broken S1–C2; formed C2–Br3
barrier: 64.6 ± 0.5 kcal/mol
reaction energy: 18.9 ± 0.5 kcal/mol

reactant: CSC(=O)[CH2:1][CH3:2].[Br-:3]
product: CSC([O-])=[CH2:1].[CH3:2][Br:3]
bonds: broken C1–C2; formed C2–Br3
barrier: 86.5 ± 0.5 kcal/mol
reaction energy: 46.2 ± 0.6 kcal/mol

* * *

reactant: CSC(=O)[CH2:1][Cl:2].[Br-:3]
product: CSC(=O)[CH2:1][Br:3].[Cl-:2]
bonds: broken C1–Cl2; formed C1–Br3
barrier: 12.8 ± 0.5 kcal/mol
reaction energy: 5.5 ± 0.6 kcal/mol

reactant: C[S:2][C:1](=O)CCl.[Br-:3]
product: C[S-:2].O=[C:1](CCl)[Br:3]
bonds: broken C1–S2; formed C1–Br3
barrier: 40.0 ± 0.6 kcal/mol
reaction energy: 36.5 ± 0.6 kcal/mol

reactant: O=C(CCl)[S:1][CH3:2].[Br-:3]
product: O=C(CCl)[S-:1].[CH3:2][Br:3]
bonds: broken S1–C2; formed C2–Br3
barrier: 60.6 ± 0.5 kcal/mol
reaction energy: 12.3 ± 0.5 kcal/mol